[R]CC(=O)OC with phosphaethene (addition): computed barriers against R (gas phase, electronic energies; relative to separate molecules; lowest routes found; from a machine-learned potential, ±0.6 kcal/mol)

R = fluoromethyl: C=P.COC(=O)CCF → CO/C(=C/CF)OPC

| R | barrier (kcal/mol) | reaction energy (kcal/mol) |
|---|---|---|
| ethynyl | 26.7 | -13.7 |
| propynyl | 26.7 | -13.0 |
| mercapto | 28.5 | -9.2 |
| cyclobutyl | 29.2 | -8.0 |
| 2-thienyl | 29.7 | -13.7 |
| fluoromethyl | 29.8 | -8.6 |
| ethyl | 30.1 | -7.6 |